Calculated reactions, lowest barriers found (gas phase, no zero-point energy; reactants and products apart; closed-shell steps only)

product, reaction energy, barrier (kJ/mol)

Reactions of C=COC.O=C(O)CC1=CC1
COCCO/C(O)=C\C1=CC1	50 ± 2	216 ± 2
COC(C)C1=C(CC(=O)O)C1	-111 ± 2	293 ± 2
Reactions of C=C1C=NC1S.CC(C)(F)PF
CC(C)(F)P(F)[C@@]1(C)C=N[C@@H]1S	-129 ± 4	137 ± 4
CC(C)(F)P(F)[C@@]1(C)C=N[C@H]1S	-122 ± 4	143 ± 9
Reactions of FC(F)(F)OC1=CC1.N
[NH3+]C1C[C-]1OC(F)(F)F	91 ± 3	133 ± 3
Reactions of CO.CSC1=CC1
COC1(SC)CC1	-170 ± 2	163 ± 2
CO[C@@H]1C[C@H]1SC	-158 ± 2	178 ± 2
CS[C@@]1(C)C[C@@H]1O	-207 ± 2	278 ± 2
CS[C@@]1(O)C[C@@H]1C	-217 ± 2	285 ± 2
Reactions of COCC(C)(N)Cl
CO/C=C(/C)N.Cl	77 ± 2	99 ± 2
COCC(C)=N.Cl	70 ± 2	103 ± 2
C=C(N)COC.Cl	86 ± 2	118 ± 2
COCC(N)CCl	28 ± 2	249 ± 2
Reactions of C1=C(c2ccco2)C1.O=[O+][O-]
c1coc([C@@]23C[C@@H]2OOO3)c1	-298 ± 2	2 ± 2
Reactions of CC(O)C#CN=C=O
CC=C=C=NC(=O)O	-10 ± 2	264 ± 2
CC(O)=C=C=NC=O	26 ± 2	285 ± 2
C#CN=C=O.CC=O	63 ± 2	317 ± 2
CC1O/C1=C/N=C=O	-1 ± 2	342 ± 3
O=CN=C=C1CC1O	104 ± 2	348 ± 2
C.O=C=NC#CC=O	55 ± 2	392 ± 2
Reactions of OC1COCO1
O=CCOCO	26 ± 1	191 ± 1
C=O.O=CCO	88 ± 1	210 ± 1
C1=COCO1.O	90 ± 1	304 ± 1
O/C=C/OCO	71 ± 1	328 ± 1
O=COCCO	-43 ± 1	330 ± 2
C=O.OC1CO1	165 ± 1	333 ± 1
[CH2-][OH+]COC=O	342 ± 1	354 ± 1
O=C1COCO1.[H][H]	56 ± 1	359 ± 1